Calculated reactions, lowest barriers found (gas phase, no zero-point energy; products apart; closed-shell steps only)

Reactant: CCNC(CBN)C(C)=O
Product: B=N.CCNC(C)C(C)=O
Barrier: 83.5 ± 0.7 kcal/mol
Reaction energy: 32.7 ± 0.7 kcal/mol

Reactant: CCNC(CBN)C(C)=O
Product: CC/N=C\CBN.CC=O
Barrier: 85.3 ± 0.7 kcal/mol
Reaction energy: 24.2 ± 0.7 kcal/mol

Reactant: CCNC(CBN)C(C)=O
Product: C.CCNC1CBNC1=O
Barrier: 86.9 ± 0.7 kcal/mol
Reaction energy: -4.2 ± 0.7 kcal/mol


Reactant: CO/C=C(/OC)C(O)=C=O
Product: COC1=COC(=O)C1(C)O
Barrier: 39.2 ± 0.4 kcal/mol
Reaction energy: -48.0 ± 0.4 kcal/mol

Reactant: CO/C=C(/OC)C(O)=C=O
Product: COC1=COCC1(O)C=O
Barrier: 43.6 ± 2.0 kcal/mol
Reaction energy: -28.0 ± 0.4 kcal/mol

Reactant: CO/C=C(/OC)C(O)=C=O
Product: CO/C=C(/OC)C1OC1=O
Barrier: 69.3 ± 0.4 kcal/mol
Reaction energy: -3.4 ± 0.4 kcal/mol


Reactant: CCN=C=C(O)N(C)[SiH3]
Product: CC/N=C\C(=O)N(C)[SiH3]
Barrier: 34.4 ± 0.6 kcal/mol
Reaction energy: -36.7 ± 0.6 kcal/mol

Reactant: CCN=C=C(O)N(C)[SiH3]
Product: C=C.CN([SiH3])C(O)C#N
Barrier: 37.9 ± 0.7 kcal/mol
Reaction energy: -4.4 ± 0.6 kcal/mol

Reactant: CCN=C=C(O)N(C)[SiH3]
Product: CCN=C=C([O-])[NH+](C)[SiH3]
Barrier: 40.4 ± 0.6 kcal/mol
Reaction energy: 23.3 ± 0.6 kcal/mol

Reactant: CCN=C=C(O)N(C)[SiH3]
Product: CCN=C=C=NC.O[SiH3]
Barrier: 47.8 ± 0.6 kcal/mol
Reaction energy: 13.2 ± 0.6 kcal/mol

Reactant: CCN=C=C(O)N(C)[SiH3]
Product: CC.CN([SiH3])C(=O)C#N
Barrier: 52.4 ± 0.6 kcal/mol
Reaction energy: -35.1 ± 0.6 kcal/mol